[R]c1ccncn1: computed barriers for 8 substituents R (electronic energies, gas phase; closed-shell steps only; lowest routes found; ±2 kJ/mol)

R = bromo: Brc1ccncn1 → [C-]#[N+]/C=C\C(=N)Br

R,barrier / kJ/mol,reaction energy / kJ/mol
bromo,380,188
chloro,388,190
trifluoromethyl,401,201
hydroxymethyl,404,197
chloromethyl,407,203
H,410,188
dihydroxyboryl,410,207
amino,416,198